[R]C=CC=C with hydrogen bromide (addition): calculated barriers against R (gas phase, electronic energies; relative to separate molecules; lowest routes found; ±0.02 eV)

R = 2-oxopropyl: Br.C=C/C=C/CC(C)=O → C/C=C\C(Br)CC(C)=O

barrier, eV
Br.C=C/C=C/CF → C/C=C\C(Br)CF: 0.83
Br.C=CC=C → C/C=C\CBr: 0.96
Br.C=C/C=C/SC → C/C=C\C(Br)SC: 0.61
Br.C=C/C=C/C(C)C → C/C=C\C(Br)C(C)C: 0.81
Br.C=C/C=C/CO → C/C=C\C(Br)CO: 0.87
Br.C=C/C=C/CC(C)=O → C/C=C\C(Br)CC(C)=O: 0.90
Br.C=C/C=C/C#N → C/C=C\C(Br)C#N: 1.12
Br.C#CC/C=C/C=C → C#CCC(Br)/C=C\C: 1.00
Br.C=C/C=C/COC → C/C=C\C(Br)COC: 0.77